Lowest calculated barriers found (electronic energies, gas phase; reactants and products apart; machine-learned potential, ±0.8 kcal/mol)

product, barrier, reaction energy (kcal/mol)

Start: CCO.O=C1C=CC(=O)N1
CCOC1(O)C=CC(=O)N1	37.8	0.0  (addition)
CCOC1CC(=O)NC1=O	44.4	-17.0  (addition)
NC(=O)/C=C\C(=O)CCO	80.0	1.2

Start: CCO.O=C1C=C(F)C(=O)N1
CCO.O=C1C=C(F)C(O)=N1	31.2	20.0  (hydrogen shift, carried by another molecule)
CCOC1(O)C=C(F)C(=O)N1	37.7	-1.4  (addition)
CCOC1(F)CC(=O)NC1=O	41.7	-26.7  (addition)
CCO[C@H]1C(=O)NC(=O)[C@@H]1F	53.2	-14.0  (addition)
O=C1CC(F)(CCO)C(=O)N1	77.8	-29.9  (addition)

Start: C=[O+][O-].N#CC1=CC(=O)NC1=O
O=C1C=C(C2=NCOO2)C(=O)N1	-5.0	-56.3  ([3+2] cycloaddition)
N#C[C@]12COO[C@H]1C(=O)NC2=O	-5.0	-61.7  ([3+2] cycloaddition)
N#C[C@]12OOC[C@H]1C(=O)NC2=O	-4.1	-60.0  ([3+2] cycloaddition)
C=O.N#CC1=CC2(NC1=O)OO2	16.9	-14.0

Start: C=[O+][O-].CN(C)C1=CC(=O)NC1=O
CN(C)[C@]12OOC[C@H]1C(=O)NC2=O	-6.7	-58.0  ([3+2] cycloaddition)
CN(C)C1=CC2(NC1=O)OCOO2	0.0	-39.5  ([3+2] cycloaddition)
CN(C)[C@]12COO[C@H]1C(=O)NC2=O	5.0	-52.9  ([3+2] cycloaddition)